Addition: 15 computed examples (gas phase, electronic energies; relative to separate molecules)

(barrier, reaction energy; kJ/mol)
Br.CC(=O)/C=C/[N+](=O)[O-]>>CC(O)(Br)/C=C/[N+](=O)[O-]  81 ± 3  -41 ± 3
C=CC(=O)CC=O.CNC>>C=CC(O)(CC=O)N(C)C  100 ± 3  -43 ± 3
C=CC(=O)CB(O)O.O=CO>>O=COC/C=C(\O)CB(O)O  121 ± 3  -37 ± 3
C#N.CC(=O)/C=C/P(C)C>>C/C(O)=C/C(C#N)P(C)C  138 ± 3  -79 ± 3
C#CCC(=O)C=C.CNC>>C#CCC(=O)CCN(C)C  143 ± 3  -84 ± 3
C=CC(=C)C.COC(=O)/C=C\C(C)=O>>C=CC(=C)CC(CC(=O)OC)C(C)=O  145 ± 2  -118 ± 2
CC(=O)/C=C/F.c1ccncc1>>C=C(/C=C/F)OC1C=CC=CN1  156 ± 4  83 ± 4
C/C(S)=C/C#N.C1=CCSC=C1>>C=C(S)[C@@H](C#N)[C@H]1C=CSCC1  156 ± 4  -64 ± 4
C#N.CC/C=C/C(C)=O>>C=C(/C=C/CC)OC=N  162 ± 3  17 ± 3
C=CC(=C)C.C=CC(=O)CS>>C=C/C(=C\S)OCCC(=C)C  180 ± 3  -16 ± 3
C=CC(=O)CC1CC1.CBC>>CBCC/C=C(\O)CC1CC1  186 ± 3  -46 ± 3
C=CC(=O)CCC.O>>CCCC(=O)CCO  206 ± 1  -58 ± 1
C=CC(=O)COC.CN>>CNC(C)C(=O)COC  216 ± 3  -81 ± 3
C1=CCC=C1.CC(=O)/C=C/O>>CC(/C=C/O)OC1C=CC=C1  225 ± 2  32 ± 2
C=CC(=O)CCl.C=CC=C>>C=C=C(CCl)OCCC=C  229 ± 3  46 ± 3